Calculated relative energies of isomers, kcal/mol (gas phase, no zero-point energy; best shapes found; ±0.6 kcal/mol)

| isomer | energy |
|---|---|
| C[Si](C)(C)[OH+]CCBr | 0.0 |
| CC[Si](C)(C)[Br+]CO | 18.5 |
| C[Si](C)(C)C[Br+]CO | 46.4 |

---

| isomer | energy |
|---|---|
| O/N=C(\Cl)C/C=C/CS | 0.0 |
| ON[C@@]1(Cl)CC[C@]12CS2 | 7.5 |
| C=C/C(CS)=C(/Cl)NO | 11.6 |
| ONC1(Cl)CC=C1CS | 16.1 |

---

| isomer | energy |
|---|---|
| CSC(/C=C\N)=C/C(C)Cl | 0.0 |
| CSC(=C\C(C)Cl)/C=C/N | 0.6 |
| CSC1=C[C@@H](N)[C@@H]1[C@@H](C)Cl | 10.5 |

---

| isomer | energy |
|---|---|
| CCC1=C[C@H](CO)C[C@@H](C)O1 | 0.0 |
| CCC(=O)C(/C=C/O)C(C)C | 1.8 |
| CC[C@@]1(O)OC[C@@H]2C[C@@H](C)[C@@H]21 | 4.6 |
| CCC(=O)[C@@H]1[C@H](CO)C[C@H]1C | 5.8 |